Calculated reaction energies (gas phase, electronic energies; relative to separate molecules; products apart, ions in contact; closed-shell steps only; machine-learned potential, ±3 kJ/mol)

reactant: CN(C)C(=[NH:1])[O:2][CH:3]1[CH2:4][N:5]1N
product: CN(C)C([NH:1][CH2:4]/[CH:3]=[N:5]/N)=[O:2]
bonds: broken O2–C3, C4–N5; formed N1–C4
reaction energy: -168 kJ/mol

reactant: CN(C)C(=N)OC1[CH2:1][N:2]1[NH2:3]
product: CN(C)C(=N)OC([CH3:1])[N:2]=[NH:3]
bonds: broken C1–N2, N3–H4; formed C1–H4
reaction energy: -80 kJ/mol

reactant: CN(C)[C:1](=[NH:2])[O:3]C1CN1N
product: CN(C)[C:1]#[N:2].NN1CC1[OH:3]
bonds: broken C1–O3, N2–H4; formed O3–H4
reaction energy: +81 kJ/mol

reactant: CN(C)C(=N)O[CH:1]1CN1[NH2:2]
product: CN(C)C(=N)O[C-:1]1CN1[NH3+:2]
bonds: broken C1–H3; formed N2–H3
reaction energy: +261 kJ/mol

reactant: CN(C)C(=N)OC1N([NH2:2])[CH2:1]1
product: CN(C)C(=N)OC1N([NH3+:2])[CH-:1]1
bonds: broken C1–H3; formed N2–H3
reaction energy: +231 kJ/mol

* * *

reactant: N#CNN=[C:2]=[O:1].NC1=[C:3](F)S[CH2:4]1
product: N#CN/N=[CH:2]/[O:1][C:3]1(F)S[CH:4]=C1N
bonds: broken C4–H5; formed O1–C3, C2–H5
reaction energy: -39 kJ/mol

* * *

reactant: C[C@@H]1[C@@H](F)C[O:1][C@H:2]1[CH2:3]S
product: C[C@H]([C@@H](F)C[OH:1])/[CH:2]=[CH:3]/S
bonds: broken O1–C2, C3–H4; formed O1–H4
reaction energy: +36 kJ/mol

reactant: C[C@H]1[C@H](CS)O[CH2:3][C@@H:1]1[F:2]
product: C[C@H]1[C@H](CS)O[CH:3]=[CH:1]1.[FH:2]
bonds: broken C1–F2, C3–H4; formed F2–H4
reaction energy: +41 kJ/mol

reactant: C[C@@H]1[C@@H](F)CO[C@H:1]1[CH2:2][SH:3]
product: C[C@@H]1[C@@H](F)CO[C:1]1=[CH2:2].[SH2:3]
bonds: broken C1–H4, C2–S3; formed S3–H4
reaction energy: +68 kJ/mol

reactant: C[C@@H]1[C@@H](F)CO[C@H:1]1[CH2:2][SH:3]
product: C[C@@H]1[C@@H](F)CO[CH2:1]1.[CH2:2]=[S:3]
bonds: broken C1–C2, S3–H4; formed C1–H4
reaction energy: +123 kJ/mol

reactant: C[C@@H:1]1[C@@H](F)C[O:2][C@H:3]1CS
product: C/[C:1](C(F)C[OH:2])=[CH:3]\CS
bonds: broken C1–H4, O2–C3; formed O2–H4
reaction energy: +42 kJ/mol

reactant: C[C@@H:1]1[C@@H](F)CO[C@H:2]1[CH2:3]S
product: C[CH2:1]C(F)CO/[CH:2]=[CH:3]/S
bonds: broken C1–C2, C3–H4; formed C1–H4
reaction energy: +68 kJ/mol

* * *

reactant: C/[CH:1]=C1/N[CH:2]=N[CH2:3][O:4]1
product: C[C@@H:1]1C(=[O:4])N[C@@H:2]1N=[CH2:3]
bonds: broken C3–O4; formed C1–C2
reaction energy: -8 kJ/mol

reactant: C/[CH:1]=C1\OCN=C[NH:2]1
product: C[CH2:1]C1=[N:2]C=NCO1
bonds: broken N2–H3; formed C1–H3
reaction energy: -34 kJ/mol

reactant: C/C=[C:1]1/[NH:2]C=NC[O:3]1
product: CC=[C:1]=[N:2]/C=N\C[OH:3]
bonds: broken C1–O3, N2–H4; formed O3–H4
reaction energy: +114 kJ/mol

reactant: C/[CH:1]=C1\OCN=[CH:3][NH:2]1
product: C[CH:1]1C(=[NH:2])OCN=[CH:3]1
bonds: broken N2–C3; formed C1–C3
reaction energy: -19 kJ/mol

* * *

reactant: C[CH2:1][CH:2](CCN)[O:3]C
product: C/[CH:1]=[CH:2]/CCN.C[OH:3]
bonds: broken C1–H4, C2–O3; formed O3–H4
reaction energy: +65 kJ/mol

reactant: CCC(OC)[CH2:1][CH2:2][NH2:3]
product: CCC(OC)[CH:1]=[CH2:2].[NH3:3]
bonds: broken C1–H4, C2–N3; formed N3–H4
reaction energy: +56 kJ/mol

reactant: CCC(OC)[CH2:1][CH2:2][NH2:3]
product: CCC(OC)[CH3:1].[CH2:2]=[NH:3]
bonds: broken C1–C2, N3–H4; formed C1–H4
reaction energy: +85 kJ/mol

reactant: CC[CH:1](CCN)[O:2][CH3:3]
product: CC[CH2:1]CCN.[O:2]=[CH2:3]
bonds: broken C1–O2, C3–H4; formed C1–H4
reaction energy: +45 kJ/mol

reactant: CO[CH:2]([CH2:1]C)[CH2:3]CN
product: CO/[CH:2]=[CH:3]\CN.C[CH3:1]
bonds: broken C1–C2, C3–H4; formed C1–H4
reaction energy: +92 kJ/mol

* * *

reactant: C[CH:1]([SiH2:2]S)[S:3][NH2:4]
product: C[CH:1]=[S:3].S[SiH2:2][NH2:4]
bonds: broken C1–Si2, S3–N4; formed Si2–N4
reaction energy: -15 kJ/mol

reactant: C[CH:1]([SiH2:2][SH:3])[S:4]N
product: C[CH:1]([SiH2:2][S:4]N)[SH:3]
bonds: broken C1–S4, Si2–S3; formed C1–S3, Si2–S4
reaction energy: +32 kJ/mol

reactant: C[CH:1]([SiH2:2][SH:3])[S:4]N
product: C[CH2:1][S+:4](N)[SiH2:2][S-:3]
bonds: broken C1–Si2, S3–H5; formed C1–H5, Si2–S4
reaction energy: +7 kJ/mol

reactant: C[CH:1]([SiH2:2]S)[S:3]N
product: C/[CH:1]=[SiH:2]/S.N[SH:3]
bonds: broken C1–S3, Si2–H4; formed S3–H4
reaction energy: +194 kJ/mol

* * *

reactant: C[NH:1][C:2]1([F:3])CC(N)=NCB1N
product: C/[N:1]=[C:2]1/CC(N)=NCB1N.[FH:3]
bonds: broken N1–H4, C2–F3; formed F3–H4
reaction energy: +61 kJ/mol

reactant: CNC1(F)CC([NH2:1])=[N:2]CB1N
product: CNC1(F)CC(=[NH:1])[NH:2]CB1N
bonds: broken N1–H3; formed N2–H3
reaction energy: -2 kJ/mol

reactant: C[NH:1][C:2]1([F:3])B(N)CN=[C:5](N)[CH2:4]1
product: C[NH+:1]1[C:2](=[CH2:4])B(N)CN=[C:5]1N.[F-:3]
bonds: broken C2–F3, C4–C5; formed N1–C5
reaction energy: +233 kJ/mol

* * *

reactant: C1CC[PH:3]CC1.CP1C[O:1][CH2:2]1
product: CP1C[O:1][PH:3]2(CCCCC2)[CH2:2]1
bonds: broken O1–C2; formed O1–P3, C2–P3
reaction energy: -120 kJ/mol